Calculated reactions, lowest barriers found (gas phase, electronic energies; reactants and products apart; closed-shell steps only; from a machine-learned potential)

**C[C@@]1(CCl)C[C@H]1Cl**
  C=CC(C)(Cl)CCl   energy change -7.1 ± 0.5 kcal/mol   barrier 54.7 ± 2.1 kcal/mol
  C/C(=C\CCl)CCl   energy change -6.9 ± 0.5 kcal/mol   barrier 55.1 ± 2.1 kcal/mol
  C/C(=C\Cl)CCCl   energy change -7.5 ± 0.5 kcal/mol   barrier 69.2 ± 0.5 kcal/mol
  C/C(Cl)=C(/C)CCl   energy change -9.4 ± 0.5 kcal/mol   barrier 71.5 ± 0.5 kcal/mol
  C=C(CCl)C(C)Cl   energy change -7.9 ± 0.5 kcal/mol   barrier 72.8 ± 2.1 kcal/mol
  CC1(CCl)C=C1.Cl   energy change 42.4 ± 0.5 kcal/mol   barrier 81.0 ± 0.5 kcal/mol

**N#COC(N)=O.N1NO1**
  N=C=O.NC(=O)N1NO1   energy change -24.8 ± 0.6 kcal/mol   barrier 21.2 ± 0.6 kcal/mol
  N#COC(=N)O.N1NO1   energy change 18.3 ± 0.6 kcal/mol   barrier 43.2 ± 0.7 kcal/mol

**CN(C)CCC(C)(C)C**
  C=CC(C)(C)C.CNC   energy change 19.4 ± 0.6 kcal/mol   barrier 68.3 ± 0.7 kcal/mol

**CC1CC=C=C(O)C(=S)C1**
  C[C@@H]1CC=C=C2O[C@@]2(S)C1   energy change 41.6 ± 0.7 kcal/mol   barrier 47.9 ± 0.8 kcal/mol
  C=C/C=C(\O)C(=S)/C=C/C   energy change -15.0 ± 0.7 kcal/mol   barrier 73.2 ± 0.7 kcal/mol

**C[C@@H]1NN[C@@H](S)N1**
  CC1N=CNN1.S   energy change 8.2 ± 0.5 kcal/mol   barrier 30.1 ± 0.5 kcal/mol
  C[C@@H]1N[NH2+][C@@H]([S-])N1   energy change 19.7 ± 0.5 kcal/mol   barrier 45.4 ± 0.5 kcal/mol
  CC(/N=C/S)NN   energy change 6.6 ± 0.5 kcal/mol   barrier 64.8 ± 0.5 kcal/mol
  C/C=N/NC(N)S   energy change 3.8 ± 0.5 kcal/mol   barrier 66.6 ± 0.5 kcal/mol
  C/C=N\C(S)NN   energy change 12.3 ± 0.5 kcal/mol   barrier 66.6 ± 0.5 kcal/mol

**CC(C)(CN)NO**
  C=C(C)CN.NO   energy change 23.7 ± 0.5 kcal/mol   barrier 71.5 ± 0.5 kcal/mol
  CC(C)(CN)[NH2+][O-]   energy change 14.5 ± 0.5 kcal/mol   barrier 77.2 ± 0.5 kcal/mol
  CNC(C)(O)CN   energy change -31.7 ± 0.5 kcal/mol   barrier 82.1 ± 0.5 kcal/mol
  CC(=N)CN.CO   energy change -11.3 ± 0.5 kcal/mol   barrier 88.0 ± 2.1 kcal/mol
  C.C/C(CN)=N/O   energy change 7.4 ± 0.5 kcal/mol   barrier 97.4 ± 0.5 kcal/mol
  CC(C)=NO.CN   energy change 10.0 ± 0.5 kcal/mol   barrier 100.0 ± 0.5 kcal/mol

**C=C1OCCC1(C)N(C)CC**
  C=NCC.CC1=C(C)OCC1   energy change 10.0 ± 0.8 kcal/mol   barrier 54.3 ± 0.8 kcal/mol

**CC1=C(CS)CN1**
  C=C(CS)C(C)=N   energy change -19.8 ± 0.5 kcal/mol   barrier 31.0 ± 0.5 kcal/mol
  C=C1CNC1=C.S   energy change 19.0 ± 0.5 kcal/mol   barrier 45.4 ± 0.5 kcal/mol
  C[C@@H]1NC[C@]12CS2   energy change -2.6 ± 0.5 kcal/mol   barrier 59.5 ± 0.5 kcal/mol